Loss of formaldehyde, calculated (electronic energies, gas phase; products apart; closed-shell steps only)

(reaction energy, barrier; kcal/mol)
- C=C=NC(C=N)OC → C=C/N=C/C=N.C=O: +0.9 ± 0.6, 43.7 ± 0.6
- C[C@H]1C=C[C@@H](CO)C1 → C=O.CC1CC=CC1: +20.5 ± 0.3, 48.6 ± 0.3
- CCSC(=C=O)CO → C=O.CCSC#CO: +51.1 ± 0.6, 53.1 ± 0.6
- COC(N=C=O)ON → C=O.NO/C=N/C=O: +25.4 ± 0.6, 56.1 ± 0.6
- CO[C@]1(C#N)CSOS[C@H]1Cl → C=O.N=C=C1CSOSC1Cl: +31.1 ± 0.8, 63.5 ± 0.8
- C=C1CC1(F)OC → C=O.CC1=C(F)C1: +29.0 ± 0.5, 65.4 ± 0.5
- C=CCCCCOC → C=CCCCC.C=O: +8.9 ± 0.3, 88.4 ± 2.0
- COCCCc1ccc(F)cc1 → C=O.CCCc1ccc(F)cc1: +9.0 ± 0.8, 89.0 ± 2.2
- COCCCc1ccncc1 → C=O.CCCc1ccncc1: +9.0 ± 0.8, 89.1 ± 2.1
- C=C(C)CCCCOC → C=C(C)CCCC.C=O: +8.9 ± 0.4, 90.3 ± 2.0
- CO[C@H](C)C[C@H](C)CCO → C=O.CCCC(C)CCO: +12.0 ± 0.4, 91.4 ± 2.0
- OCCCc1ccc(C(F)(F)F)cc1 → C=O.CCc1ccc(C(F)(F)F)cc1: +18.8 ± 1.0, 93.1 ± 1.0
- OCCCCOC(F)(F)F → C=O.CCCOC(F)(F)F: +18.1 ± 0.7, 94.0 ± 0.7
- OCCCC(F)(F)F → C=O.CCC(F)(F)F: +17.9 ± 0.6, 95.8 ± 0.6
- COP(=O)(OC)OCCCCO → C=O.CO[PH](=O)OCCCCO: +45.4 ± 0.8, 102.5 ± 0.8